Loss of methane: 10 computed examples (gas phase, electronic energies; products apart; closed-shell steps only)

(reaction energy, barrier; eV)
C#CCC(O)[Si](C)(C)C>>C.C#CCC1O[Si]1(C)C  0.61 ± 0.03  2.94 ± 0.03
CP(C)CCO>>C.CP1CCO1  0.49 ± 0.02  3.62 ± 0.02
CC1(F)C=CCC1=N>>C.N=C1C=CC=C1F  1.05 ± 0.02  3.63 ± 0.02
C=CSC(C)(C)O>>C.C=CSC(C)=O  0.11 ± 0.02  3.73 ± 0.02
CC(=O)NCC(O)B(O)O>>C.O=C=NCC(O)B(O)O  0.75 ± 0.03  3.73 ± 0.03
CC(O)c1ccc(N)cc1>>C.Nc1ccc(C=O)cc1  0.29 ± 0.03  3.81 ± 0.03
CSC(C)O>>C.CSC=O  0.21 ± 0.02  3.83 ± 0.02
CC(C)C(C)O>>C.CC(C)C=O  0.46 ± 0.01  3.85 ± 0.01
COCC(C)O>>C.CC(O)C=O  -0.02 ± 0.01  3.95 ± 0.09
CCCO>>C.CC=O  0.32 ± 0.01  4.48 ± 0.01